Hydrogen shift, calculated barrier and reaction energy (gas phase, electronic energies; closed-shell steps only; machine-learned potential)

barrier, reaction energy in kcal/mol
CC1=C(C)OBC1 | C[C-]1O[B+]CC1C | 88.4 ± 0.5 | 75.4 ± 2.1
Clc1ccc(-c2cnn[nH]2)cc1 | ClC1=CC/C(=C2/C=NN=N2)C=C1 | 69.0 ± 0.8 | 45.8 ± 0.8
C=C(OC)C1COCC1=O | C=C(OC)C1=C([O-])C[OH+]C1 | 71.0 ± 0.4 | 61.5 ± 0.4
O=C=C1C[SiH2]CC1=C=O | O=C=C1C[SiH-]CC1C#[O+] | 65.0 ± 0.6 | 43.9 ± 2.1
FC1NCNC12CC2 | F[C@H]1NC[NH2+][C@@]12[CH-]C2 | 76.1 ± 0.6 | 70.2 ± 0.6
Nc1ccc(-n2ccnn2)cc1 | N=C1C=CC(n2ccnn2)=CC1 | 81.6 ± 0.8 | 28.0 ± 0.8
Fc1ccc(-c2cnn[nH]2)cc1 | FC1=CC/C(=C2/C=NN=N2)C=C1 | 68.9 ± 0.8 | 45.7 ± 0.8
CSC1=NC(Cl)=COC1 | CSC1=NC(Cl)C=[O+][CH-]1 | 51.3 ± 0.6 | 28.7 ± 0.7
CC#CC1=CSCN1C | CC#CC1C=[S+][CH-]N1C | 70.9 ± 0.7 | 39.9 ± 0.6
N#Cc1cnn[nH]1 | N=C=C1C=NN=N1 | 83.2 ± 0.5 | 36.8 ± 0.5
C[C@H]1OC=C(OCF)[C@@H]1Br | CC1[OH+]C=C(OCF)[C-]1Br | 88.4 ± 0.7 | 77.7 ± 0.7
c1csc(-c2cnn[nH]2)c1 | C1=CS/C(=C2\C=NN=N2)C1 | 62.3 ± 0.7 | 32.6 ± 0.7